Calculated relative energies of isomers, eV (gas phase, electronic energies; best shapes found; from a machine-learned potential, ±0.03 eV)

C[C@@H]1[SiH2]C[C@@]23C=NP(C)[C@@]12C3  0.00
C=C1[SiH2]C[C@@]23CNP(C)[C@@]12C3  0.18
CC1=C2CC(=CNP2C)C[SiH2]1  0.46
CC1=C2CC3(C[SiH2]1)CN3P2C  1.48
C/P=C1\C[C@@]2(C=N)C[SiH2][C@@]12C  1.69